Lowest calculated barriers found (electronic energies, gas phase; products apart; from a machine-learned potential, ±0.6 kcal/mol)

Reactions of COC1C=CC=C1F

| product | barrier (kcal/mol) | reaction energy (kcal/mol) |
|---|---|---|
| COC1=C(F)C=CC1 | 29.2 | -6.7 |
| COC1=CC=CC1F | 34.0 | -5.8 |
| COC1(F)C=CC=C1 | 47.5 | -7.8 |
| C=O.FC1=CCC=C1 | 47.7 | 2.8 |
| C=O.FC1=CC=CC1 | 50.2 | 3.9 |